Easiest reactions found, calculated (gas phase, electronic energies; relative to separate molecules; machine-learned potential, ±0.7 kcal/mol)

CNC1CN=N1.FC1=COC1

| product | barrier (kcal/mol) | reaction energy (kcal/mol) | kind |
|---|---|---|---|
| CNC1=NN([C@@H]2OC[C@H]2F)C1 | 31.6 | -48.4 | addition |
| CN[C@@H]1C=NN1[C@H]1OC[C@@H]1F | 37.9 | -36.6 | addition |

---

C/C(S)=C/O.CSC(=N)Br

| product | barrier (kcal/mol) | reaction energy (kcal/mol) | kind |
|---|---|---|---|
| CS[C@@](N)(Br)[C@@H](O)C(C)=S | 15.6 | -14.0 | addition |
| CS[C@@H](Br)N[C@@H](O)C(C)=S | 36.1 | -10.6 | addition |
| C=C(S)[C@@H](O)N[C@H](Br)SC | 45.4 | -8.3 | addition |